Isomers by computed energy, kJ/mol (gas phase, no zero-point energy; best shapes found; from a machine-learned potential, ±2 kJ/mol)

isomer,energy
[SiH3]C1=CC=CCO1,0
O=C/C=C\C=C\[SiH3],4
[SiH3]C1C=CC=CO1,18
[SiH3]C1=C[C@H]2C[C@H]2O1,46
C1=C[C@H]2[SiH2][C@H]2OC1,81

isomer,energy
CCC1=C(N)NBCC1,0
CCC1=CC[BH-]2[NH2+]C21N,133
CCC1=C(N)[NH2+][BH2-]C=C1,147
CC/C=C/C[BH-]1[NH2+]C1=N,215